[R]COC with formic acid (addition): calculated barriers against R (gas phase, no zero-point energy; relative to separate molecules; closed-shell steps only; lowest routes found; ±0.5 kcal/mol)

R = methoxy: COCOC.O=CO → COCOCC(O)O

| R | barrier relative to R = H (kcal/mol) | reaction energy (kcal/mol) |
|---|---|---|
| bromo | 0.8 | -2.8 |
| 2-oxopropyl | 3.1 | -3.2 |
| fluoro | 0.2 | -2.3 |
| aminomethyl | 1.0 | -2.9 |
| methoxy | -1.0 | -2.4 |
| H | 0.0 | -3.3 |
(R = H: 81.6 kcal/mol)